Lowest calculated barriers found (gas phase, electronic energies; products apart; closed-shell steps only; machine-learned potential, ±0.6 kcal/mol)

C/C=N/C1POCN1C

| product | barrier (kcal/mol) | reaction energy (kcal/mol) |
|---|---|---|
| C/C=N/C1[P-]OC[NH+]1C | 53 | +41 |


COC/[O+]=C\C=C\C(C)(C)C

| product | barrier (kcal/mol) | reaction energy (kcal/mol) |
|---|---|---|
| C/[O+]=C\O/C=C\CC(C)(C)C | 41 | +1 |


C/C(F)=N/C1ONC1=N

| product | barrier (kcal/mol) | reaction energy (kcal/mol) |
|---|---|---|
| CC1=NC2ONC2=N1.F | 57 | +26 |
| C/C(F)=N/C1ON=C1N | 61 | -6 |